Lowest calculated barriers found (electronic energies, gas phase; products apart; ±0.7 kcal/mol)

Start: CC(=S)/C(S)=C/C(C)(C)N

| product | reaction energy (kcal/mol) | barrier (kcal/mol) | kind |
|---|---|---|---|
| CC1=C(S)C(C(C)(C)N)S1 | -2.6 | 25.3 | ring closure (ring of 4) |
| C.CC(=S)C(=S)/C=C(\C)N | 7.6 | 57.7 | loss of methane |
| CC(=S)/C(S)=[C-]/C(C)(C)[NH3+] | 56.8 | 60.0 | [1,3] hydrogen shift |
| C=C(C)/C=C(\S)C(C)=S.N | 12.9 | 73.7 | loss of ammonia |